Lowest calculated barriers found (electronic energies, gas phase; products apart; closed-shell steps only)

{"reactant": "COc1ccc(NC(=O)NC(C)C)cc1", "reactions_kcal_mol": [{"product": "COc1ccc(/N=C(\\[O-])[NH2+]C(C)C)cc1", "barrier": 45, "reaction_energy": 26, "error": 1, "type": "[1,3] hydrogen shift"}]}

{"reactant": "CC(C)NC(=O)NC1CC1", "reactions_kcal_mol": [{"product": "CC(C)N/C(O)=N\\C1CC1", "barrier": 46, "reaction_energy": 16, "error": 1, "type": "[1,3] hydrogen shift"}, {"product": "CC(C)/N=C(\\[O-])[NH2+]C1CC1", "barrier": 50, "reaction_energy": 34, "error": 1, "type": "[1,3] hydrogen shift"}, {"product": "CC(C)[NH2+]/C([O-])=N/C1CC1", "barrier": 50, "reaction_energy": 31, "error": 1, "type": "[1,3] hydrogen shift"}, {"product": "CC(C)/N=C(/O)NC1CC1", "barrier": 51, "reaction_energy": 20, "error": 1, "type": "[1,3] hydrogen shift"}, {"product": "CC/C=N/C(=O)NC(C)C", "barrier": 80, "reaction_energy": -10, "error": 1}, {"product": "C=CC.NC(=O)NC1CC1", "barrier": 84, "reaction_energy": 21, "error": 1, "type": "loss of propene"}]}

{"reactant": "CC(=O)NC(=O)Nc1ccc(C#N)cc1", "reactions_kcal_mol": [{"product": "CC(N)=O.N#Cc1ccc(N=C=O)cc1", "barrier": 62, "reaction_energy": 27, "error": 1}, {"product": "CC(=O)N=C=O.N#Cc1ccc(N)cc1", "barrier": 63, "reaction_energy": 30, "error": 1}, {"product": "CC(=O)NC(=O)/N=C1\\C=CC(C#N)=CC1", "barrier": 92, "reaction_energy": 43, "error": 1, "type": "hydrogen shift"}, {"product": "C.N#Cc1ccc(NC(=O)N=C=O)cc1", "barrier": 92, "reaction_energy": 22, "error": 1, "type": "loss of methane"}]}

{"reactant": "CN(C)NC(=O)NS", "reactions_kcal_mol": [{"product": "CN(C)N/C(O)=N\\S", "barrier": 44, "reaction_energy": 15, "error": 1, "type": "[1,3] hydrogen shift"}, {"product": "CN(C)/N=C(/O)NS", "barrier": 45, "reaction_energy": 13, "error": 1, "type": "[1,3] hydrogen shift"}, {"product": "CN(C)[NH2+]/C([O-])=N/S", "barrier": 49, "reaction_energy": 31, "error": 1, "type": "[1,3] hydrogen shift"}, {"product": "CN(C)N=C=O.NS", "barrier": 52, "reaction_energy": 31, "error": 1}, {"product": "C=NC.N=C(O)NS", "barrier": 59, "reaction_energy": 9, "error": 1}]}

{"reactant": "CP(C)NC(N)=O", "reactions_kcal_mol": [{"product": "CP(C)OC(=N)N", "barrier": 39, "reaction_energy": 14, "error": 1, "type": "[1,3] shift of a group"}, {"product": "CP(C)/N=C(\\N)O", "barrier": 41, "reaction_energy": 12, "error": 1, "type": "[1,3] hydrogen shift"}, {"product": "C=PC.N=C(N)O", "barrier": 49, "reaction_energy": 50, "error": 1}, {"product": "CP(C)NC(=N)O", "barrier": 49, "reaction_energy": 16, "error": 1, "type": "[1,3] hydrogen shift"}, {"product": "CP(C)N=C=O.N", "barrier": 51, "reaction_energy": 16, "error": 1, "type": "loss of ammonia"}, {"product": "CP(C)[NH2+]C(=N)[O-]", "barrier": 52, "reaction_energy": 35, "error": 1, "type": "[1,3] hydrogen shift"}, {"product": "CP(C)N.N=C=O", "barrier": 53, "reaction_energy": 23, "error": 1, "type": "loss of isocyanic acid"}, {"product": "C=PC.NC(N)=O", "barrier": 73, "reaction_energy": 35, "error": 1}]}

{"reactant": "C#CNC(=O)NN", "reactions_kcal_mol": [{"product": "C#C/N=C(/O)NN", "barrier": 43, "reaction_energy": 10, "error": 1, "type": "[1,3] hydrogen shift"}, {"product": "C#C/N=C(\\[O-])[NH2+]N", "barrier": 48, "reaction_energy": 27, "error": 1, "type": "[1,3] hydrogen shift"}, {"product": "C=C=[NH+]/C([O-])=N/N", "barrier": 54, "reaction_energy": 32, "error": 2, "type": "[1,5] hydrogen shift"}, {"product": "C#CN/C(O)=N\\N", "barrier": 55, "reaction_energy": 19, "error": 1, "type": "[1,3] hydrogen shift"}, {"product": "C#CN.NN=C=O", "barrier": 58, "reaction_energy": 31, "error": 1}, {"product": "C=C=NC(=O)NN", "barrier": 76, "reaction_energy": -9, "error": 1}]}

{"reactant": "NC(=O)NC=O", "reactions_kcal_mol": [{"product": "N=C=O.N=CO", "barrier": 35, "reaction_energy": 33, "error": 1, "type": "loss of isocyanic acid"}, {"product": "N/C(O)=N\\C=O", "barrier": 43, "reaction_energy": 14, "error": 1, "type": "[1,3] hydrogen shift"}, {"product": "N=C(N)OC=O", "barrier": 48, "reaction_energy": 26, "error": 1, "type": "[1,3] shift of a group"}, {"product": "NC(=O)/N=C/O", "barrier": 49, "reaction_energy": 13, "error": 1, "type": "[1,3] hydrogen shift"}, {"product": "N=COC(N)=O", "barrier": 52, "reaction_energy": 18, "error": 1, "type": "[1,3] shift of a group"}, {"product": "N=C(O)NC=O", "barrier": 59, "reaction_energy": 17, "error": 1, "type": "[1,3] hydrogen shift"}, {"product": "N.O=C=NC=O", "barrier": 59, "reaction_energy": 32, "error": 1, "type": "loss of ammonia"}]}

{"reactant": "COc1ccc(NC(=O)NS)cc1", "reactions_kcal_mol": [{"product": "COc1ccc(N/C(O)=N\\S)cc1", "barrier": 43, "reaction_energy": 15, "error": 1, "type": "[1,3] hydrogen shift"}, {"product": "COc1ccc(N=C=O)cc1.NS", "barrier": 50, "reaction_energy": 23, "error": 1}, {"product": "COc1ccc([NH2+]/C([O-])=N/S)cc1", "barrier": 51, "reaction_energy": 32, "error": 1, "type": "[1,3] hydrogen shift"}, {"product": "COC1=CC/C(=N\\C(=O)NS)C=C1", "barrier": 80, "reaction_energy": 28, "error": 1}, {"product": "COC1=CC/C(=N/C(=O)NS)C=C1", "barrier": 81, "reaction_energy": 30, "error": 1, "type": "[1,3] hydrogen shift"}]}

{"reactant": "CC#CNC(=O)NC(N)=O", "reactions_kcal_mol": [{"product": "CC#CNC(=O)/N=C(\\N)O", "barrier": 39, "reaction_energy": 8, "error": 1, "type": "[1,3] hydrogen shift"}, {"product": "CC#C/N=C(/O)NC(N)=O", "barrier": 49, "reaction_energy": 15, "error": 1, "type": "[1,3] hydrogen shift"}, {"product": "CC#CN.NC(=O)N=C=O", "barrier": 58, "reaction_energy": 26, "error": 1}, {"product": "CC#CN=C=O.NC(N)=O", "barrier": 58, "reaction_energy": 22, "error": 1}, {"product": "CC=C=NC(=O)NC(N)=O", "barrier": 81, "reaction_energy": 3, "error": 1}]}

{"reactant": "COc1ccc(NC(=O)Nc2cccs2)cc1", "reactions_kcal_mol": [{"product": "COc1ccc([NH2+]/C([O-])=N/c2cccs2)cc1", "barrier": 47, "reaction_energy": 28, "error": 1, "type": "[1,3] hydrogen shift"}]}

{"reactant": "NC(=O)NCF", "reactions_kcal_mol": [{"product": "N/C(O)=N\\CF", "barrier": 46, "reaction_energy": 14, "error": 1, "type": "[1,3] hydrogen shift"}, {"product": "N=C(O)NCF", "barrier": 48, "reaction_energy": 15, "error": 1, "type": "[1,3] hydrogen shift"}, {"product": "N.O=C=NCF", "barrier": 52, "reaction_energy": 25, "error": 1, "type": "loss of ammonia"}, {"product": "C=NC(N)=O.F", "barrier": 52, "reaction_energy": 19, "error": 1, "type": "loss of hydrogen fluoride"}, {"product": "N=C=O.NCF", "barrier": 55, "reaction_energy": 20, "error": 1, "type": "loss of isocyanic acid"}, {"product": "C=N.NC(=O)F", "barrier": 56, "reaction_energy": 23, "error": 1}]}

{"reactant": "C=CNC(=O)NCOC", "reactions_kcal_mol": [{"product": "C=C/N=C(/O)NCOC", "barrier": 49, "reaction_energy": 17, "error": 1, "type": "[1,3] hydrogen shift"}, {"product": "C=C/N=C(\\[O-])[NH2+]COC", "barrier": 51, "reaction_energy": 33, "error": 1, "type": "[1,3] hydrogen shift"}, {"product": "C=CNC(=O)N=C.CO", "barrier": 52, "reaction_energy": 22, "error": 1, "type": "loss of methanol"}, {"product": "C=C[NH2+]/C([O-])=N/COC", "barrier": 54, "reaction_energy": 42, "error": 1, "type": "[1,3] hydrogen shift"}, {"product": "C=CN.COCN=C=O", "barrier": 54, "reaction_energy": 26, "error": 1}, {"product": "CC=N.COCN=C=O", "barrier": 66, "reaction_energy": 23, "error": 1}, {"product": "C#C.COCNC(=N)O", "barrier": 76, "reaction_energy": 52, "error": 1, "type": "loss of acetylene"}, {"product": "C=CNC(=O)NC.C=O", "barrier": 80, "reaction_energy": 14, "error": 1, "type": "loss of formaldehyde"}]}